COS(=O)(=O)OC with 16 partners: lowest calculated barriers found (electronic energies, gas phase; relative to separate molecules; products apart, ions in contact; closed-shell steps only; machine-learned potential)

| partner | products | barrier (kJ/mol) | reaction energy (kJ/mol) |
|---|---|---|---|
| ozone | COS(=O)(=O)OCOOO | 135 ± 9 | -197 ± 3 |
| hydroxyborane | CO[SH](=O)(OC)OBO | 136 ± 3 | +28 ± 3 |
| nitrone | COS1(=O)(OC)OCN(C)O1 | 192 ± 3 | +141 ± 3 |
| hydrogen peroxide | COS(=O)(O)(OC)OO | 197 ± 3 | +167 ± 3 |
| hydrazine | COS(=O)(=O)[O-].C[NH2+]N | 208 ± 3 | -108 ± 3 |
| methanethiol | COS(=O)(O)(OC)SC | 214 ± 3 | +206 ± 3 |
| vinyl alcohol | C=COS(=O)(O)(OC)OC | 218 ± 3 | +192 ± 3 |
| boron trifluoride | COB(F)F.COS(=O)(=O)F | 230 ± 3 | +71 ± 3 |
| diazomethane | CCOS(=O)(=O)OC.N#N | 232 ± 3 | -309 ± 3 |
| hydrogen bromide | CBr.COS(=O)(=O)O | 244 ± 2 | -23 ± 2 |
| methyl azide | COS1(=O)(OC)ON=NN1C | 254 ± 3 | +244 ± 3 |
| ammonia | CO.COS(N)(=O)=O | 256 ± 2 | +21 ± 2 |
| hydrogen cyanide | COS(=O)(=NC=O)OC | 260 ± 3 | +43 ± 3 |
| performic acid | COC(OO)OS(=O)(=O)OC | 269 ± 3 | +17 ± 3 |
| trimethylamine | C.C[N+](C)(C)COS(=O)(=O)[O-] | 335 ± 3 | -46 ± 3 |
| N,N-dimethylvinylamine | C=C(N(C)C)S(=O)(O)(OC)OC | 368 ± 4 | +219 ± 4 |